Computed reactions and barriers (gas phase, no zero-point energy; products apart; ±3 kJ/mol)

C=CC(CN(C(=C)C)[CH:2]=[O:3])[OH:1]>>C=C[C@H]1CN(C(=C)C)[C@@H:2]([OH:3])[O:1]1
broken O1–H4; formed O1–C2, O3–H4
energy change 32 kJ/mol, barrier 198 kJ/mol

C=CC(CN(C=O)[C:2](C)=[CH2:3])[OH:1]>>C=CC1CN(C=O)[C:2](C)([CH3:3])[O:1]1
broken O1–H4; formed O1–C2, C3–H4
energy change -47 kJ/mol, barrier 235 kJ/mol

C=C(C)N(C=O)C[CH:3]([CH:2]=[CH2:1])[OH:4]>>C=C(C)N(C=O)C[C:3]([CH2:2][CH3:1])=[O:4]
broken C3–H5, O4–H6; formed C1–H6, C2–H5
energy change -63 kJ/mol, barrier 305 kJ/mol

C=C[CH:1]([OH:2])[CH2:3]N(C=O)C(=C)C>>C=C(C)N(C=O)[CH3:3].C=C[CH:1]=[O:2]
broken C1–C3, O2–H4; formed C3–H4
energy change 55 kJ/mol, barrier 394 kJ/mol

COC(=[CH2:1])[P:2](O)[CH2:3][CH3:4]>>CO/C([CH3:1])=[P:2]\O.[CH2:3]=[CH2:4]
broken P2–C3, C4–H5; formed C1–H5
energy change 125 kJ/mol, barrier 225 kJ/mol

C=C(OC)[P:1](O)[CH2:2][CH3:3]>>C=C(OC)[PH:1]O.[CH2:2]=[CH2:3]
broken P1–C2, C3–H4; formed P1–H4
energy change 138 kJ/mol, barrier 274 kJ/mol

C=C(OC)[P:1]([OH:2])[CH2:3]C>>C=C(OC)[P:1]=[O:2].C[CH3:3]
broken P1–C3, O2–H4; formed C3–H4
energy change 87 kJ/mol, barrier 296 kJ/mol

CCP(O)[C:2](=[CH2:1])[O:3]C>>CCP(O)[C:2]#[CH:1].C[OH:3]
broken C1–H4, C2–O3; formed O3–H4
energy change 133 kJ/mol, barrier 333 kJ/mol

CC(=[CH2:1])[S:2][C:3](=O)CN1CC1>>CC([CH2:1][C:3](=O)CN1CC1)=[S:2]
broken S2–C3; formed C1–C3
energy change 8 kJ/mol, barrier 189 kJ/mol

CC(=[CH2:1])[S:2][C:3](=O)[CH2:4]N1CC1>>CC([CH3:1])=[S:2].O=[C:3]=[CH:4]N1CC1
broken S2–C3, C4–H5; formed C1–H5
energy change 145 kJ/mol, barrier 238 kJ/mol

C[C:2](=[CH2:1])[S:3]C(CN1CC1)=[O:4]>>C1CN1CC(=[S:3])[OH:4].C[C:2]#[CH:1]
broken C1–H5, C2–S3; formed O4–H5
energy change 159 kJ/mol, barrier 263 kJ/mol

C=[C:1]([CH3:2])[S:3]C(CN1CC1)=[O:4]>>C1CN1CC(=[S:3])[OH:4].C=[C:1]=[CH2:2]
broken C1–S3, C2–H5; formed O4–H5
energy change 165 kJ/mol, barrier 276 kJ/mol

C=C(C)SC(=[O:1])[CH2:2][N:3]1C[CH2:4]1>>C1[N:3]=[CH:4]1.C=C(C)SC([OH:1])=[CH2:2]
broken C2–N3, C4–H5; formed O1–H5
energy change 186 kJ/mol, barrier 311 kJ/mol

C1CN1C[C:3](SC(=[CH2:1])[CH3:2])=[O:4]>>C1CN1C[CH:3]1SC(=[CH2:2])[CH2:1][O:4]1
broken C2–H5; formed C1–O4, C3–H5
energy change 40 kJ/mol, barrier 346 kJ/mol